Isomers, calculated energies in eV (electronic energies, gas phase; best shapes found)

CCCSN=O < CC(CS)N=O < CC1CSN1O
0.00, 0.21 ± 0.02, 0.41 ± 0.02

[O-]/C=C(\O)[NH+]=S ≈ N=[S+]/C=C(/[O-])O < [CH]SNC(=O)O < O[C@@]12NS[C@@H]1O2
0.00, 0.00, 0.86 ± 0.02, 1.43 ± 0.02

C/C(C=S)=C(\C)C(N)N < CC(=C/SN)/C(C)=C/N < C/C(=C/[S-])[C@@]1(C)[NH2+][C@H]1N
0.00, 0.22 ± 0.03, 0.85 ± 0.03

C=C(Cl)[C@@]12OCC[C@@H]1O2 < C=C=C1OCCC(Cl)O1 < C=C=C1OCCC1OCl
0.00, 0.58 ± 0.03, 2.21 ± 0.03

C=C(N=O)[C@@H]1C[C@H](C)O[C@H]1C < C=CC[C@@H](C(=C)N=O)[C@H](C)O < C[C@H](O)[C@H]1C[C@@H]2CCC1=NO2
0.00, 0.61 ± 0.03, 1.14 ± 0.03

CC1(C)C/C(=N/O)O[SiH2]1 < C=C(C)[SiH2]O/C(C)=N\O < C=C1CCC(NO)O[SiH2]1 < C=C(C)[SiH2]O/C(C)=[NH+]/[O-] < C=C(NO)O[SiH2]C(=C)C < C=C([N-]O)[OH+][SiH2]C(=C)C
0.00, 0.44 ± 0.03, 0.57 ± 0.03, 1.20 ± 0.03, 1.22 ± 0.03, 3.85 ± 0.03

CC[C@@H]1CC[C@H](N)N1P < CCC(CCC=N)NP < C/C=C/CCC(N)NP
0.00, 0.45 ± 0.03, 0.50 ± 0.03

O=CCCCO < O/C=C/CCO < OC/C=C\CO
0.00, 0.40 ± 0.01, 0.62 ± 0.01

N=C(C#CCl)/C=C\C=O < ClC#CC1=NOC=CC1 < ClC#C[C@@H]1C=C[C@@H]2ON12 < C=C/C=C(/C#CCl)N=O
0.00, 1.01 ± 0.03, 1.85 ± 0.03, 1.89 ± 0.03

C=C1NCC1SC < C#CC(CN)SC < C#CC(N)CSC < C[S+]1[C-]2CNCC21
0.00, 0.41 ± 0.02, 0.42 ± 0.02, 1.66 ± 0.02